Lowest calculated barriers found (gas phase, electronic energies; from a machine-learned potential, ±0.7 kcal/mol)

# CN1CCC=C(F)OC1

| product | reaction energy (kcal/mol) | barrier (kcal/mol) |
|---|---|---|
| CN(C)C/C=C\C(=O)F | -9.8 | 51.8 |
| [CH2-]/[N+](C)=C\CCC(=O)F | 12.4 | 61.3 |
| C=NCCC(C)C(=O)F | -21.2 | 66.5 |